Isomers, calculated energies in kJ/mol (electronic energies, gas phase; best shapes found; from a machine-learned potential, ±3 kJ/mol)

O=C(Cc1ccco1)NCF  0
O=C1CC2(C=CCO2)N1CF  83
O=C(C=C=C/C=C\O)NCF  146
[O-]/C(=C/c1ccco1)[NH2+]CF  163

CCC#CCC(F)(Cl)Br  0
CCC#CC(F)(Br)CCl  4
CCC1=C(Br)C1(F)CCl  38

C[C@@H]1C[C@H]1C(=N)F  0
CC1(C(=N)F)CC1  3
C=C(C)/C=C(\N)F  10
C[C@]12C[C@H]1[C@@]2(N)F  106

O=c1cc(C(F)(F)F)[nH]c(=O)[nH]1  0
O=c1nc(O)cc(C(F)(F)F)[nH]1  48
O=c1cc(C(F)(F)F)[nH]c(O)n1  72
O=C1C=C(C(F)(F)F)N=C([O-])[NH2+]1  184
O=C1NC(O)=C=C(C(F)(F)F)N1  219

C=NC(CC)OC  0
C=NCCCOC  22
COC1CCN1C  45
C=[O+][CH-]CCNC  236

O=c1ccn([SiH3])c(=O)[nH]1  0
O=c1cc([SiH3])[nH]c(=O)[nH]1  59
O=C1NC(=O)[C@H]2[SiH2][C@H]2N1  147
NC(=O)/C=C(/[SiH3])N=C=O  167
O=C1C=C([SiH3])N=C([O-])[NH2+]1  253
O=C1NC(O)=C=C([SiH3])N1  287